Computed activation energies (electronic energies, gas phase; relative to separate molecules; closed-shell steps only)

Reactant: CC(=O)/C=C/S.CO
Product: COC(C)(O)/C=C/S
Barrier: 35.4 ± 0.6 kcal/mol

Reactant: CC(=O)/C=C/S.CO
Product: COC(S)CC(C)=O
Barrier: 44.7 ± 0.6 kcal/mol

Reactant: CC(=O)/C=C/S.CO
Product: C/C(O)=C/C(S)CO
Barrier: 49.9 ± 0.6 kcal/mol

---

Reactant: CC(=O)/C=C\CF.CO
Product: COC(/C=C(/C)O)CF
Barrier: 21.2 ± 0.6 kcal/mol

Reactant: CC(=O)/C=C\CF.CO
Product: COC(CF)CC(C)=O
Barrier: 44.6 ± 0.6 kcal/mol

Reactant: CC(=O)/C=C\CF.CO
Product: CC(=O)C(CO)CCF
Barrier: 54.7 ± 2.1 kcal/mol

---

Reactant: CC(=O)/C=C\c1ccco1.CN=[N+]=[N-]
Product: CC(=O)[C@@H]1[C@H](c2ccco2)N=NN1C
Barrier: 22.4 ± 1.0 kcal/mol

Reactant: CC(=O)/C=C\c1ccco1.CN=[N+]=[N-]
Product: CC(=O)/C=C\[C@@]12OC=C[C@@H]1N=NN2C
Barrier: 28.9 ± 1.0 kcal/mol

Reactant: CC(=O)/C=C\c1ccco1.CN=[N+]=[N-]
Product: C/N=N/N(C)C(=O)/C=C\c1ccco1
Barrier: 68.1 ± 1.0 kcal/mol

---

Reactant: C=CC(C)=O.COO
Product: COOCCC(C)=O
Barrier: 43.0 ± 0.3 kcal/mol

Reactant: C=CC(C)=O.COO
Product: COOC(C)C(C)=O
Barrier: 43.8 ± 0.3 kcal/mol

Reactant: C=CC(C)=O.COO
Product: C/C(O)=C/CCOO
Barrier: 51.6 ± 0.4 kcal/mol

Reactant: C=CC(C)=O.COO
Product: C/C=C(/C)OCOO
Barrier: 52.1 ± 2.0 kcal/mol

---

Reactant: C=CC(=O)CC.COO
Product: CCC(=O)C(CO)OC
Barrier: 29.6 ± 0.4 kcal/mol

---

Reactant: C=COC.CS/C=C/C(C)=O
Product: C=C(/C=C/SC)OC(C)OC
Barrier: 38.0 ± 0.8 kcal/mol

Reactant: C=COC.CS/C=C/C(C)=O
Product: COC(C)OC(C)=C=CSC
Barrier: 49.5 ± 0.8 kcal/mol

Reactant: C=COC.CS/C=C/C(C)=O
Product: C=COCC(/C=C(/C)O)SC
Barrier: 54.3 ± 0.8 kcal/mol

Reactant: C=COC.CS/C=C/C(C)=O
Product: CC[C@@H](OC)[C@H](C=S)C(C)=O
Barrier: 74.9 ± 0.8 kcal/mol

Reactant: C=COC.CS/C=C/C(C)=O
Product: C=C(OC)C(CC(C)=O)SC
Barrier: 77.3 ± 0.8 kcal/mol